Computed reactions, easiest found (gas phase, no zero-point energy; products apart; closed-shell steps only)

reaction, barrier, reaction energy (kcal/mol)
C=CC(=C=O)C(N)(F)CC>>CCC(N)(F)C1=CCC1=O  33 ± 1  +1 ± 1
C=CC(=C=O)C(N)(F)CC>>C=CC(=C=O)C(=N)CC.F  37 ± 1  +13 ± 1
C=CC(=C=O)C(N)(F)CC>>C=C[C@@]1(C=O)CC[C@@]1(N)F  63 ± 2  +7 ± 1
C=CC(=C=O)C(N)(F)CC>>C=C[C@@H]1C(=O)N[C@]1(F)CC  68 ± 1  -11 ± 1
C=CC(=C=O)C(N)(F)CC>>C=C[C@@H]1C(=O)N[C@@]1(F)CC  70 ± 1  -11 ± 1
C=CC(=C=O)C(N)(F)CC>>C/C=C1/C(=O)NC1(F)CC  81 ± 1  -12 ± 1
C=CCCN1CC1=N>>C=CC=C.NC1=NC1  48 ± 1  +12 ± 1
C=CCCN1CC1=N>>C=CCC/N=C/C=N  68 ± 1  -22 ± 1
C=CCCN1CC1=N>>C1=C2NCCCCN12  71 ± 1  +22 ± 1
C=CCCN1CC1=N>>C=CCCN(C)C#N  79 ± 1  -27 ± 1
CC(C)=C(C)O>>CC(=O)C(C)C  61 ± 1  -11 ± 1
CC(C)=C(C)O>>C=C=C(C)C.O  81 ± 1  +28 ± 1
CC(C)=C(C)O>>C.CC(C)=C=O  91 ± 1  +16 ± 1
C=C(Br)[C@@H]1C=C(N)[C@H]1N>>C=C(Br)/C=C/C(N)=C/N  22 ± 1  -11 ± 1
C=C(Br)[C@@H]1C=C(N)[C@H]1N>>C/C(Br)=C/C=C(/N)C=N  57 ± 1  -14 ± 1
C=C(Br)[C@@H]1C=C(N)[C@H]1N>>C=C(Br)C(C=C=N)[CH-][NH3+]  75 ± 1  +66 ± 1
C=C(Br)[C@@H]1C=C(N)[C@H]1N>>C=C(Br)[C@@H]1C[C@@]2(N)N[C@@H]12  76 ± 1  +15 ± 1
C=C(Br)[C@@H]1C=C(N)[C@H]1N>>C=C(Br)[C@@H]1CC(=N)[C@H]1N  80 ± 1  -2 ± 1
C=C(Br)[C@@H]1C=C(N)[C@H]1N>>C=C(Br)C/C=C(/N)C=N  86 ± 1  -9 ± 1
C=C/C=C/NCC=C>>C=CC1C=NCCC1  64 ± 1  -18 ± 1
C=C/C=C/NCC=C>>C=CC/C=N/CC=C  66 ± 1  +2 ± 1
C=C/C=C/NCC=C>>C=C[C@@H]1C=NC[C@@H]1C  73 ± 1  -18 ± 1
C=C/C=C/NCC=C>>C=C[C@@H]1N[C@@H]1/C=C\C  80 ± 1  +10 ± 1
C=C/C=C/NCC=C>>C=C[C@@H]1N[C@H]1/C=C/C  94 ± 1  +8 ± 1
C=CC(N/C=C/COC)B(O)O>>COCC(C=N)C/C=C/B(O)O  40 ± 1  -9 ± 1
C=CC(N/C=C/COC)B(O)O>>C=C.COC/C=C/N=C/B(O)O  73 ± 2  +18 ± 1
C=CC(N/C=C/COC)B(O)O>>C=C[C@@H]1NC[C@@H](COC)OB1O  78 ± 1  -6 ± 1
C=CC(N/C=C/COC)B(O)O>>C=C[C@@H](N[C@@H]1CCOC1)B(O)O  101 ± 1  -15 ± 1
C[C@@H]1CC(NS)=CN[C@@H]1C>>C[C@@H]1C[C@@H](N[S-])C=[NH+][C@@H]1C  49 ± 1  +29 ± 2
C[C@@H]1CC(NS)=CN[C@@H]1C>>C.CC1C=NC=C(NS)C1  84 ± 2  +15 ± 1
C[C@@H]1CC(NS)=CN[C@@H]1C>>C=CN/C=C(\CCC)NS  109 ± 1  +19 ± 1
C=C(C)N(CC)CC(C)(N)O>>CCN1CC(C)(N)OC1(C)C  38 ± 1  -11 ± 1
C=C(C)N(CC)CC(C)(N)O>>C=C(C)N(CC)CC(C)=O.N  43 ± 1  +11 ± 1
C=C(C)N(CC)CC(C)(N)O>>C=C(C)N(CC)CC(C)=N.O  55 ± 1  +13 ± 1
C=C(C)N(CC)CC(C)(N)O>>C=C(C)N(/C=C(/C)N)CC.O  55 ± 1  +13 ± 1
C=C(C)N(CC)CC(C)(N)O>>C=C(N)CN(CC)C(=C)C.O  58 ± 1  +17 ± 1
C=C(C)N(CC)CC(C)(N)O>>C=C.C=C(C)NCC(C)(N)O  77 ± 1  +19 ± 1
C=C(C)N(CC)CC(C)(N)O>>C.C=C(C)N(CC)CC(=N)O  102 ± 1  +9 ± 1